Isomers by computed energy, kcal/mol (gas phase, no zero-point energy; best shapes found; ±0.6 kcal/mol)

isomer,energy
CS(=O)C1CCN=N1,0
CS(=O)C1=NNCC1,0
C/C=C(\N=N)S(C)=O,16
CS(=O)C1(N=N)CC1,23
C[S+](O)[C-]1CCN=N1,25
[CH2-][S+](O)C1=NNCC1,28
CS(=O)C1=CC[NH2+][N-]1,37
C[S+](O)C1=NN[CH-]C1,46